Computed reactions, easiest found (gas phase, electronic energies; relative to separate molecules; ±0.9 kcal/mol)

Reactant: C#CPCOC.CSN(C)C=O
Product: COCP=C=CC(O)N(C)SC
Barrier: 32 kcal/mol
Reaction energy: -4 kcal/mol